Easiest reactions found, calculated (electronic energies, gas phase; relative to separate molecules; products in contact; machine-learned potential)

{
 "reactant": "C=NCC(C)S.CSC1=COC1",
 "reactions_kj_mol": [
  {
   "product": "CS[C@@H]1CO[C@H]1C/N=C/[C@@H](C)S",
   "reaction_energy": -143,
   "barrier": 122,
   "error": 4,
   "type": "addition"
  },
  {
   "product": "CSC1(C/N=C/C(C)S)COC1",
   "reaction_energy": -132,
   "barrier": 124,
   "error": 4,
   "type": "addition"
  },
  {
   "product": "CSC1=CO[C@@H]1N(C)C[C@H](C)S",
   "reaction_energy": -98,
   "barrier": 148,
   "error": 4,
   "type": "addition"
  },
  {
   "product": "C=NC[C@@H](C)S[C@@H]1OC[C@H]1SC",
   "reaction_energy": -117,
   "barrier": 168,
   "error": 4,
   "type": "addition"
  },
  {
   "product": "C=C(C[O-])SC.C=NCC(C)=[SH+]",
   "reaction_energy": 228,
   "barrier": 337,
   "error": 9
  }
 ]
}